Isomers, calculated energies in kcal/mol (electronic energies, gas phase; best shapes found; ±0.6 kcal/mol)

O=CN(Br)C1=CCC=C[SiH2]1 < O[C@H]1N(Br)[C@@]12C=CC=C[SiH2]2 < BrN1COC2CC=C[SiH]=C21
0, 27, 37

---

CNC(=O)C(C)B(C)O < CN/C(O)=C(\C)B(C)O < C/N=C(/O)C(C)B(C)O < COC(=N)C(C)B(C)O < CN[C@]1(O)OB(C)[C@H]1C < CN[C@]1(O)OB(C)[C@@H]1C
0, 16, 17, 19, 34, 35

---

C=C/N=C(/C)C=S < C/C=N\C(C)=C=S < CC(=C=S)N1CC1 < C/C(=C\[S-])[N+]1=CC1 < SC1=C(N2CC2)C1
0, 3, 23, 46, 52

---

CNC1=CC(CF)=C(PS)C1 < CNC1=CC(PS)=C(CF)C1 < CNC1C=C(CF)/C(=P\S)C1 < CNC1C=C(CF)C(PS)=C1 < CNC1C=C(CF)C(=[PH]=S)C1
0, 1, 6, 11, 12

---

C=C1C(F)=CCC1(N)CC < C=C/C(F)=C/CC(=N)CC < C=C=C(F)CCC(=N)CC < C=C=C(F)[C@H]1C[C@]1(N)CC < C=C=C(F)[C@H]1[CH-][C@]1([NH3+])CC
0, 10, 29, 41, 108

---

C=C=C(C)C1=COC1 < C=C1C(C)=C2COC12 < CC1=C(C)C2OC=C12
0, 22, 23